Lowest calculated barriers found (electronic energies, gas phase; products apart; closed-shell steps only)

NC#C[C@@H]1S[C@@H]1ON
  NC#CC(C=O)SN   reaction energy -1.78 ± 0.02 eV   barrier 1.88 ± 0.09 eV
  N=C=C=CC(S)ON   reaction energy 0.13 ± 0.02 eV   barrier 1.97 ± 0.02 eV
  NC#C/C=C(/S)ON   reaction energy -0.09 ± 0.02 eV   barrier 2.02 ± 0.09 eV
  NC#C/C(S)=C\ON   reaction energy -0.06 ± 0.02 eV   barrier 2.14 ± 0.02 eV
  NOC(N)=C=CC=S   reaction energy -0.29 ± 0.02 eV   barrier 2.53 ± 0.02 eV
  N=C=C[C@@H]1S[C@@H]1ON   reaction energy -0.52 ± 0.02 eV   barrier 3.19 ± 0.02 eV

* * *

C[Si@@H]1N[C@@]1(O)Cl
  C[SiH](N)C(=O)Cl   reaction energy -1.89 ± 0.02 eV   barrier 1.22 ± 0.02 eV
  C[SiH-]/[NH+]=C(\O)Cl   reaction energy 0.53 ± 0.02 eV   barrier 1.91 ± 0.09 eV
  C[SiH]1N=C1Cl.O   reaction energy 0.55 ± 0.02 eV   barrier 2.58 ± 0.02 eV

* * *

CC[SiH](Cl)/C(C)=C(/Cl)CCP
  C/C=C(\Cl)C[C@@H](P)[Si@@H](Cl)CC   reaction energy 0.09 ± 0.03 eV   barrier 3.37 ± 0.03 eV
  C=C(Cl)/C(C)=[Si](\Cl)CC.CP   reaction energy 1.95 ± 0.03 eV   barrier 3.59 ± 0.09 eV
  CC.CC(=[SiH]/Cl)/C(Cl)=C\CP   reaction energy 2.35 ± 0.03 eV   barrier 3.93 ± 0.03 eV

* * *

C=C(C)C(C)OBr
  CC(=O)C(C)CBr   reaction energy -2.03 ± 0.02 eV   barrier 1.72 ± 0.09 eV
  C=CC(=C)C.OBr   reaction energy 0.73 ± 0.02 eV   barrier 2.50 ± 0.02 eV